Computed barriers and reaction energies (electronic energies, gas phase; products apart; closed-shell steps only)

reactant: C[C@@H]1CO[C@@H:1]2[C@H:2]1[C@:3]2(C)[Br:4]
product: C[C@@H]1CO[C@@H:1]([Br:4])[C:3](C)=[CH:2]1
bonds: broken C1–C2, C3–Br4; formed C1–Br4
barrier: 101 ± 3 kJ/mol
reaction energy: -81 ± 3 kJ/mol

reactant: C[C@@H]1CO[C@@H]2[C@H]1[C@:1]2([CH3:2])[Br:3]
product: C[C@@H]1CO[C@@H]2[C@H]1[C:1]2=[CH2:2].[BrH:3]
bonds: broken C1–Br3, C2–H4; formed Br3–H4
barrier: 268 ± 3 kJ/mol
reaction energy: 128 ± 3 kJ/mol

reactant: C[C@@H]1CO[C@@H:1]2[C@H]1[C@@:2]2(Br)[CH3:3]
product: C[C@@H]1CO[CH2:1][C@H]1[C:2](Br)=[CH2:3]
bonds: broken C1–C2, C3–H4; formed C1–H4
barrier: 287 ± 3 kJ/mol
reaction energy: -33 ± 3 kJ/mol

reactant: C[C@@]1(Br)[C@H]2[C@@H]1[C@H:1](C)[CH2:2][O:3]2
product: C[C@@]1(Br)[C@H]([OH:3])[C@@H]1[C:1](C)=[CH2:2]
bonds: broken C1–H4, C2–O3; formed O3–H4
barrier: 349 ± 3 kJ/mol
reaction energy: 27 ± 3 kJ/mol

* * *

reactant: N[C@@:1]1([OH:2])[C@H](CS)C[S:3]1
product: N[C:1](C(CS)C[SH:3])=[O:2]
bonds: broken C1–S3, O2–H4; formed S3–H4
barrier: 77 ± 2 kJ/mol
reaction energy: -89 ± 2 kJ/mol

reactant: SC[C@@H]1CS[C@:2]1([NH2:1])[OH:3]
product: SCC1CS[C:2]1=[O:3].[NH3:1]
bonds: broken N1–C2, O3–H4; formed N1–H4
barrier: 174 ± 2 kJ/mol
reaction energy: -5 ± 2 kJ/mol

reactant: SC[C@@H]1CS[C@:2]1([NH2:1])[OH:3]
product: SCC1CS[C:2]1=[NH:1].[OH2:3]
bonds: broken N1–H4, C2–O3; formed O3–H4
barrier: 224 ± 2 kJ/mol
reaction energy: 37 ± 2 kJ/mol

reactant: N[C@:1]1([OH:2])SC[C@H:3]1CS
product: N[C:1](SC[CH2:3]CS)=[O:2]
bonds: broken C1–C3, O2–H4; formed C3–H4
barrier: 263 ± 2 kJ/mol
reaction energy: -94 ± 2 kJ/mol

* * *

reactant: C#CC[CH:2]1C=C([N+](=O)[O-])[CH2:1]1
product: C#CC/[CH:2]=C\C([N+](=O)[O-])=[CH2:1]
bonds: broken C1–C2
barrier: 163 ± 3 kJ/mol
reaction energy: -24 ± 3 kJ/mol

reactant: C#CCC1C=[C:1]([N+:2](=O)[O-:3])C1
product: C#CCC1C=[C:1]([O:3][N:2]=O)C1
bonds: broken C1–N2; formed C1–O3
barrier: 245 ± 3 kJ/mol
reaction energy: -7 ± 3 kJ/mol

reactant: C#CCC1C=[C:1]([N+](=O)[O-:3])[CH2:2]1
product: C#CCC1C=[C:1]=[N+]([O-])[O:3][CH2:2]1
bonds: broken C1–C2; formed C2–O3
barrier: 367 ± 9 kJ/mol
reaction energy: 140 ± 3 kJ/mol

* * *

reactant: CC(CN)(ON)[CH2:1][CH2:2][OH:3]
product: CC(CN)(ON)[CH3:1].[CH2:2]=[O:3]
bonds: broken C1–C2, O3–H4; formed C1–H4
barrier: 390 ± 3 kJ/mol
reaction energy: 87 ± 3 kJ/mol

reactant: C[C:1](CCO)(ON)[CH2:2][NH2:3]
product: C[CH:1](CCO)ON.[CH2:2]=[NH:3]
bonds: broken C1–C2, N3–H4; formed C1–H4
barrier: 462 ± 3 kJ/mol
reaction energy: 104 ± 3 kJ/mol

reactant: C[C:1](ON)([CH2:2]N)[CH2:3]CO
product: C[C@H:1](ON)[C@@H:2](N)[CH2:3]CO
bonds: broken C1–C3, C2–H4; formed C1–H4, C2–C3
barrier: 533 ± 3 kJ/mol
reaction energy: 13 ± 3 kJ/mol

* * *

reactant: O=C1NC=[C:2]=C(C=[CH2:1])[CH2:3]N1O
product: O=C1NC=[C:2]2/C(=C/[CH3:1])[CH:3]2N1O
bonds: broken C3–H4; formed C1–H4, C2–C3
barrier: 277 ± 4 kJ/mol
reaction energy: 22 ± 3 kJ/mol

reactant: C=CC1=C=C[NH:1][C:2](=O)[N:3](O)C1
product: C=CC(=C=C[N:1]=[C:2]=O)C[NH:3]O
bonds: broken N1–H4, C2–N3; formed N3–H4
barrier: 283 ± 3 kJ/mol
reaction energy: 16 ± 3 kJ/mol

* * *

reactant: C(#C[CH:2]1C[CH:3]=C[O:4]1)N=[S:1]
product: C1=C=[CH:2]C[CH:3](C=[O:4])[S:1]N=1
bonds: broken C2–O4; formed S1–C3
barrier: 126 ± 9 kJ/mol
reaction energy: -48 ± 9 kJ/mol

reactant: S=NC#[C:1]C1OC=C[CH2:2]1
product: [S-][N+]#C[C@H:1]1[C@H]2OC=C[C@H:2]21
bonds: broken C2–H3; formed C1–C2, C1–H3
barrier: 128 ± 9 kJ/mol
reaction energy: -121 ± 9 kJ/mol

reactant: S=NC#[C:1][CH:2]1C[CH:3]=C[O:4]1
product: [S-][N+]#C[C:1]1=[CH:2]C[CH:3]1C=[O:4]
bonds: broken C2–O4; formed C1–C3
barrier: 151 ± 9 kJ/mol
reaction energy: -122 ± 9 kJ/mol

reactant: C(N=[S:1])#[C:2]C1OC=C[CH2:3]1
product: C(=N[SH:1])=[C:2]1[C@H]2OC=C[C@H:3]21
bonds: broken C3–H4; formed S1–H4, C2–C3
barrier: 191 ± 9 kJ/mol
reaction energy: -32 ± 9 kJ/mol

reactant: C(#C[CH:2]1CC=C[O:3]1)N=[S:1]
product: C1=C=[CH:2]C/C=C\[O:3][S:1]N=1
bonds: broken C2–O3; formed S1–O3
barrier: 202 ± 9 kJ/mol
reaction energy: -33 ± 9 kJ/mol

reactant: C([N:2]=[S:1])#[C:3]C1CC=CO1
product: C(#[N:2])[C:3](C1CC=CO1)=[S:1]
bonds: broken S1–N2; formed S1–C3
barrier: 222 ± 9 kJ/mol
reaction energy: -245 ± 9 kJ/mol

* * *

reactant: C/C=[N:1]/[SiH2]C(C)[SiH2:2]C
product: C/C=[NH+:1]/[SiH2]C(C)[SiH-:2]C
bonds: broken Si2–H3; formed N1–H3
barrier: 229 ± 9 kJ/mol
reaction energy: 212 ± 9 kJ/mol

reactant: C[SiH2]C(C)[SiH2:3]/[N:2]=[CH:1]/C
product: C[C:1]#[N:2].C[SiH2]C(C)[SiH3:3]
bonds: broken C1–H4, N2–Si3; formed Si3–H4
barrier: 291 ± 2 kJ/mol
reaction energy: 87 ± 2 kJ/mol

reactant: C/C=N/[SiH2:1]C(C)[SiH2:2][CH3:3]
product: C/C=N/[Si@H:1]([C@H](C)[SiH3:2])[CH3:3]
bonds: broken Si1–H4, Si2–C3; formed Si1–C3, Si2–H4
barrier: 306 ± 2 kJ/mol
reaction energy: -6 ± 2 kJ/mol

* * *

reactant: C[C@:1]([C@@H](O)N1CC1)([NH2:2])[OH:3]
product: C[C:1](C(O)N1CC1)=[O:3].[NH3:2]
bonds: broken C1–N2, O3–H4; formed N2–H4
barrier: 152 ± 3 kJ/mol
reaction energy: 41 ± 3 kJ/mol

reactant: C[C@:1]([C@@H](O)N1CC1)([NH2:2])[OH:3]
product: C[C:1](C(O)N1CC1)=[NH:2].[OH2:3]
bonds: broken C1–O3, N2–H4; formed O3–H4
barrier: 251 ± 3 kJ/mol
reaction energy: 53 ± 3 kJ/mol

reactant: C[C@](N)(O)[C@@H:1]([OH:2])[N:3]1C[CH2:4]1
product: CC(N)(O)/[CH:1]=[N:3]/C[CH2:4][OH:2]
bonds: broken C1–O2, N3–C4; formed O2–C4
barrier: 263 ± 3 kJ/mol
reaction energy: -47 ± 3 kJ/mol

reactant: N[C@@:2]([C@@H](O)N1CC1)([CH3:1])[OH:3]
product: N[C:2](C(O)N1CC1)=[O:3].[CH4:1]
bonds: broken C1–C2, O3–H4; formed C1–H4
barrier: 343 ± 3 kJ/mol
reaction energy: -15 ± 3 kJ/mol